Easiest reactions found, calculated (electronic energies, gas phase; reactants and products apart; closed-shell steps only)

reaction, barrier, reaction energy (kcal/mol)
C=C=C(O)N(CNC)SN>>C=CC(=O)N(CNC)SN,32.0 ± 0.7,-40.5 ± 0.7
C=C=C(O)N(CNC)SN>>C=C/C(O)=N/SN.C=NC,32.9 ± 0.7,-14.7 ± 0.7
C=C=C(O)N(CNC)SN>>C=C=C=O.CNCNSN,87.6 ± 0.7,+19.2 ± 0.7
C[C@]1(O)[C@H]2C[C@H](O2)[C@@H]1N=S>>C=C(O)[C@H]1C[C@@H](/C=N/S)O1,27.6 ± 2.1,-12.3 ± 2.1
C[C@]1(O)[C@H]2C[C@H](O2)[C@@H]1N=S>>CC(=O)[C@H]1C[C@@H](/C=N/S)O1,28.1 ± 2.1,-21.9 ± 2.1
C[C@]1(O)[C@H]2C[C@H](O2)[C@@H]1N=S>>C[C@@]1(O)/C(=N/S)[C@@H]2C[C@H]1O2,51.5 ± 2.1,-17.1 ± 2.1
C[C@]1(O)[C@H]2C[C@H](O2)[C@@H]1N=S>>C=C[C@H](N=S)[C@@](C)(O)C=O,55.2 ± 2.1,-10.7 ± 2.1
C[C@]1(O)[C@H]2C[C@H](O2)[C@@H]1N=S>>C=C[C@](C)(O)[C@H](C=O)N=S,60.6 ± 2.1,-8.5 ± 2.1
C/C=C/SSC.CC1=NC1C=N>>CS[C@H](N[C@H](C)C=S)[C@@H]1N=C1C,31.4 ± 0.9,-6.9 ± 0.8
C/C=C/SSC.CC1=NC1C=N>>C=C[C@H](SSC)[C@H](N)[C@@H]1N=C1C,34.6 ± 0.8,-17.7 ± 0.8
C/C=C/SSC.CC1=NC1C=N>>C=C1[C@H](C=N)N1[C@H](C)CSSC,41.9 ± 0.8,-12.6 ± 0.8
C/C=C/SSC.CC1=NC1C=N>>CCC(SSC)N1C(C)=C1C=N,47.6 ± 0.8,+9.8 ± 0.8
C[C@H](P)C(C)(C)[C@H](O)F>>CC(P)C(C)(C)C=O.F,43.7 ± 0.6,+11.0 ± 0.6
C[C@H](P)C(C)(C)[C@H](O)F>>CC(C)C(O)F.CC=P,83.0 ± 0.7,+20.6 ± 0.6
C[C@H](P)C(C)(C)[C@H](O)F>>CC(C)C(C)P.O=CF,87.5 ± 0.6,+9.1 ± 0.6
C1=CCC=C1.COCC1=CC(=O)C=CC1=O>>COC[C@]12C(=O)C=CC(=O)[C@H]1[C@H]1C=C[C@@H]2C1,13.4 ± 0.7,-24.0 ± 0.6
C1=CCC=C1.COCC1=CC(=O)C=CC1=O>>COCC1=CC(=O)CC(C2C=CC=C2)C1=O,30.3 ± 0.7,-19.1 ± 0.6
CC(=O)C(N)C(=O)O>>C/C(O)=C\N.O=C=O,23.7 ± 0.6,+6.1 ± 0.6
CC(=O)C(N)C(=O)O>>C/C(O)=C(\N)C(=O)O,60.9 ± 0.6,-1.9 ± 0.6
C=NC1=C=CC(C)=C1C>>C=NC1=C(C)C(C)=C=C1,52.0 ± 2.3,-1.6 ± 2.1
C=NC1=C=CC(C)=C1C>>C=NC1=C=C(C)C(C)=C1,62.5 ± 2.2,-1.1 ± 2.1
C=NC1=C=CC(C)=C1C>>C[C@]12C3=C=C[C@@]1(C)CN32,86.4 ± 2.1,+46.1 ± 2.1
CC(C)C1=CC(=O)C=CC1=O.F>>CC(C)C1=CC(O)(F)C=CC1=O,36.1 ± 0.8,-2.1 ± 0.8
CC(C)C1=CC(=O)C=CC1=O.F>>CC(C)C1=CC(=O)CC(F)C1=O,52.9 ± 0.8,-5.1 ± 0.8
CC(C)C1=CC(=O)C=CC1=O.F>>CC(C)[C@H]1C(=O)C=CC(=O)[C@@H]1F,55.2 ± 0.8,-0.9 ± 0.8
CC(=O)NNC(N)C(=O)O>>CC1=NNC(N)C(O)(O)O1,52.0 ± 0.7,+10.1 ± 0.7
CC(=O)NNC(N)C(=O)O>>CC1(O)NNC(N)=C(O)O1,53.4 ± 0.7,+32.3 ± 0.7
CC(=O)NNC(N)C(=O)O>>CC(=N)O.N=C(N)C(=O)O,54.4 ± 0.7,-7.5 ± 0.7
CC(=O)NNC(N)C(=O)O>>CC(=O)N=N.NC=C(O)O,57.6 ± 0.7,+54.3 ± 0.7
CC(=O)NNC(N)C(=O)O>>CC(=O)N/N=C\C(=O)O.N,62.1 ± 0.7,+9.8 ± 0.7
CC(=O)NNC(N)C(=O)O>>C.NC(NN=C=O)C(=O)O,87.8 ± 0.7,+23.8 ± 0.7
C#CC1=CC(=O)C=CC1=O.C=P>>O=C1C=CC(=O)C2CPC=C=C12,10.6 ± 0.9,-27.9 ± 0.8
C#CC1=CC(=O)C=CC1=O.C=P>>O=C1C=CC(=O)C2PCC=C=C12,10.9 ± 0.8,-27.3 ± 0.8
C#CC1=CC(=O)C=CC1=O.C=P>>C#CC1=C2C=CC(=O)C1PCO2,32.9 ± 0.8,+21.1 ± 0.9
C=[O+][O-].O=C1C=CC(=O)C(Oc2ccccc2)=C1>>O=C1C=CC(=O)[C@]2(Oc3ccccc3)OOC[C@H]12,-4.2 ± 0.7,-58.2 ± 0.7
C=[O+][O-].O=C1C=CC(=O)C(Oc2ccccc2)=C1>>O=C1C=C=C(OCOO)C=C1Oc1ccccc1,13.9 ± 0.7,+9.0 ± 0.7
CBC.O=C1C=CC(=O)C(Cl)=C1>>CB(C)C1(Cl)CC(=O)C=CC1=O,11.2 ± 0.8,-31.7 ± 0.8
CBC.O=C1C=CC(=O)C(Cl)=C1>>CB(C)OC1=CCC(=O)C(Cl)=C1,44.7 ± 1.0,-52.2 ± 0.8
CBC.O=C1C=CC(=O)C(Cl)=C1>>CB(C)OC1=CCC(=O)C=C1Cl,44.7 ± 0.9,-53.3 ± 0.8
CBC.O=C1C=CC(=O)C(Cl)=C1>>CB(C)OC1=C(Cl)CC(=O)C=C1,45.7 ± 0.9,-54.8 ± 0.8